Computed reactions, easiest found (electronic energies, gas phase; reactants and products apart; closed-shell steps only; from a machine-learned potential)

C=C[C@H](O)[C@@H](O)C=O

| product | barrier (eV) | reaction energy (eV) | kind |
|---|---|---|---|
| C=CC=O.O/C=C\O | 1.52 ± 0.02 | 0.94 ± 0.01 |  |
| O/C=C/CO/C=C/O | 2.03 ± 0.01 | 0.88 ± 0.02 | [3,3] sigmatropic shift |
| C/C=C\O.O=CC=O | 2.09 ± 0.01 | 0.82 ± 0.02 |  |
| OC1=COCCC1O | 2.82 ± 0.01 | -0.17 ± 0.01 |  |
| C=CC(O)C=O.[C-]#[O+].[H][H] | 3.08 ± 0.01 | 1.20 ± 0.01 |  |
| C=C=CO.O/C=C/O | 3.12 ± 0.01 | 2.22 ± 0.01 |  |
| C[C@H]1O[C@@H](C=O)[C@H]1O | 3.21 ± 0.01 | 0.36 ± 0.01 |  |

C=C/C=C(/OCF)C(N)=O

| product | barrier (eV) | reaction energy (eV) | kind |
|---|---|---|---|
| NC1=C(OCF)C=CCO1 | 1.27 ± 0.03 | 0.53 ± 0.03 | ring closure (ring of 6) |
| [O-]C1=C(OCF)C=CC[NH2+]1 | 1.94 ± 0.03 | 1.08 ± 0.03 | ring closure (ring of 6) |
| CC1C=C(OCF)C(=O)N1 | 3.26 ± 0.03 | -0.65 ± 0.03 |  |
| C=C/C=C/OCF.N=C=O | 3.38 ± 0.03 | 0.68 ± 0.03 | loss of isocyanic acid |
| C/C=C/[C@]1(C(N)=O)O[C@@H]1F | 4.10 ± 0.03 | 0.08 ± 0.03 |  |

C=C(C)[C@]1(O)CO[C@@H]1C

| product | barrier (eV) | reaction energy (eV) | kind |
|---|---|---|---|
| C=C(C)C(=C)O.CC=O | 2.69 ± 0.02 | -0.05 ± 0.02 | retro-[2+2] cycloaddition |
| C[C@H]1OC[C@]12OC2(C)C | 2.84 ± 0.02 | 0.29 ± 0.02 |  |
| C=CC(O)(CO)C(=C)C | 2.84 ± 0.02 | -0.28 ± 0.02 |  |
| C=C(C)/C(O)=C\C.C=O | 2.91 ± 0.02 | 0.47 ± 0.02 | retro-[2+2] cycloaddition |
| C=C(C)C1=COC1C.O | 3.29 ± 0.02 | 0.48 ± 0.02 | loss of water |
| C=C(C)C(=O)COCC | 3.35 ± 0.02 | -0.53 ± 0.02 |  |

CCC(=O)[C@H](C)[C@@H](C)N(C)S

| product | barrier (eV) | reaction energy (eV) | kind |
|---|---|---|---|
| CC[C@]1(O)SN(C)[C@H](C)[C@H]1C | 1.99 ± 0.03 | -0.26 ± 0.03 |  |
| C=C.C[C@@H](C=O)[C@@H](C)N(C)S | 3.75 ± 0.03 | 1.51 ± 0.03 | loss of ethylene |

COCC=O.NC(F)(Cl)CO

| product | barrier (eV) | reaction energy (eV) | kind |
|---|---|---|---|
| COC[C@H](O)N[C@@](F)(Cl)CO | 1.44 ± 0.03 | -0.73 ± 0.03 | addition |

C[C@H](O)[C@@](F)(NF)[C@@](C)(N)O

| product | barrier (eV) | reaction energy (eV) | kind |
|---|---|---|---|
| CC(=O)[C@](F)(NF)[C@H](C)O.N | 1.67 ± 0.03 | 0.42 ± 0.03 | loss of ammonia |
| CC(=N)[C@](F)(NF)[C@H](C)O.O | 2.65 ± 0.03 | 0.48 ± 0.03 | loss of water |